Retro-[2+2] cycloaddition: 6 computed examples (gas phase, electronic energies; products apart; closed-shell steps only; ±2 kJ/mol)

(reaction energy; kJ/mol)
NC1OC(=O)O1>>NC=O.O=C=O  -103
CN1C(=O)CN1S>>C=NS.CN=C=O  -50
FCN=C=NC1C=NO1>>C#N.O=CN=C=NCF  -187
C[C@@H]1NC[C@]1(Br)[C@@H](C)N>>C/C=C(/Br)C(C)N.C=N  +70
C[C@@]12CN=C[C@@H]1OC2>>C=O.CC1=CC=NC1  +16
NC1CC(Cl)(Cl)O1>>C=C(Cl)Cl.NC=O  +6